Calculated reaction path (electronic energies, gas phase; from a machine-learned potential, ±0.03 eV)

CC1=C(C)C(=O)C(=C=S)P1 → CC1=C([O-])C(C#[S+])=PC1C ([1,2] hydrogen shift)

17
reactant, positions in Å
C -0.990 -1.675 -1.213
C -0.158 -0.778 -0.354
C -0.457 0.474 0.041
C -1.683 1.273 -0.252
C 0.588 1.123 0.873
O 0.507 2.247 1.323
C 1.733 0.184 1.077
C 2.788 0.506 1.791
S 4.021 0.920 2.624
P 1.403 -1.438 0.336
H -1.838 -1.151 -1.646
H -0.392 -2.088 -2.026
H -1.365 -2.518 -0.632
H -2.389 0.730 -0.873
H -2.174 1.552 0.679
H -1.410 2.203 -0.751
H 2.165 -1.306 -0.852

17
transition state, 1.75 eV above the reactant
C -1.928 1.066 -0.482
C -0.608 0.673 0.137
C 0.022 -0.577 -0.143
C -0.632 -1.784 -0.721
C 1.414 -0.626 0.223
O 2.161 -1.593 0.143
C 1.816 0.740 0.745
C 3.019 0.934 1.267
S 4.435 1.078 1.843
P 0.558 2.000 0.677
H -2.283 2.008 -0.067
H -1.807 1.194 -1.557
H -2.692 0.310 -0.310
H -0.762 -2.558 0.039
H 0.008 -2.215 -1.491
H -1.604 -1.555 -1.153
H -0.701 0.732 1.299

17
product, 1.61 eV relative to the reactant
C -1.734 1.123 -0.528
C -0.736 0.601 0.515
C -0.040 -0.639 0.093
C -0.752 -1.860 -0.353
C 1.401 -0.594 0.135
O 2.151 -1.516 -0.159
C 1.854 0.769 0.598
C 3.147 1.047 0.710
S 4.654 1.339 0.829
P 0.536 1.905 0.952
H -2.203 2.042 -0.182
H -1.228 1.332 -1.470
H -2.520 0.390 -0.711
H -1.506 -2.162 0.376
H -0.041 -2.670 -0.499
H -1.275 -1.681 -1.296
H -1.291 0.395 1.441

Changing bonds at start, saddle and product (Å; atoms numbered as listed): P10-H17 1.42, 1.89, 2.42; C2-H17 2.43, 1.17, 1.10


CC(C)C(=O)C(C)CCBr → Br.C=CC(C)C(=O)C(C)C (loss of hydrogen bromide)

25
reactant, positions in Å
C 1.587 -0.422 -2.527
C 0.652 0.288 -1.566
C -0.522 0.940 -2.306
C 0.082 -0.656 -0.527
O 0.091 -1.860 -0.675
C -0.511 -0.031 0.726
C -1.857 -0.662 1.058
C 0.520 -0.225 1.845
C 0.126 0.370 3.178
Br -0.099 2.305 3.075
H 2.420 -0.884 -2.001
H 1.983 0.283 -3.258
H 1.055 -1.210 -3.057
H 1.190 1.075 -1.026
H -1.101 0.179 -2.830
H -0.151 1.650 -3.043
H -1.189 1.474 -1.629
H -0.634 1.041 0.560
H -2.545 -0.561 0.220
H -1.735 -1.724 1.264
H -2.313 -0.180 1.921
H 1.482 0.192 1.539
H 0.665 -1.300 1.991
H 0.894 0.214 3.928
H -0.820 -0.012 3.546

25
transition state, 2.51 eV above the reactant
C 1.551 -0.043 -2.447
C 0.488 0.406 -1.462
C -0.813 0.795 -2.174
C 0.178 -0.669 -0.447
O 0.548 -1.818 -0.555
C -0.641 -0.261 0.781
C -1.894 -1.126 0.892
C 0.244 -0.427 1.993
C 0.138 0.430 3.089
Br 2.008 2.199 2.274
H 2.474 -0.308 -1.934
H 1.764 0.757 -3.154
H 1.215 -0.918 -3.000
H 0.842 1.272 -0.893
H -1.200 -0.051 -2.742
H -0.622 1.611 -2.869
H -1.585 1.124 -1.479
H -0.912 0.794 0.702
H -2.538 -0.983 0.025
H -1.616 -2.177 0.940
H -2.460 -0.868 1.787
H 1.176 0.387 1.882
H 0.732 -1.385 2.131
H 0.693 0.244 3.997
H -0.503 1.297 3.070

25
product, 0.77 eV relative to the reactant
C 1.512 0.308 -2.284
C 0.361 0.563 -1.329
C -0.958 0.780 -2.080
C 0.183 -0.580 -0.351
O 0.723 -1.654 -0.498
C -0.748 -0.352 0.841
C -1.962 -1.278 0.707
C -0.001 -0.651 2.108
C 0.111 0.198 3.131
Br 3.010 1.711 1.247
H 2.446 0.178 -1.742
H 1.621 1.148 -2.970
H 1.334 -0.595 -2.864
H 0.564 1.458 -0.732
H -1.214 -0.110 -2.657
H -0.855 1.614 -2.772
H -1.785 1.001 -1.407
H -1.075 0.689 0.855
H -2.511 -1.073 -0.212
H -1.632 -2.315 0.683
H -2.634 -1.140 1.552
H 2.024 0.908 1.889
H 0.454 -1.633 2.158
H 0.639 -0.078 4.033
H -0.339 1.183 3.099

Changing bonds at start, saddle and product (Å; atoms numbered as listed): C8-H22 1.09, 1.24, 2.57; C9-Br10 1.95, 2.70, 3.77; Br10-H22 3.05, 2.03, 1.42


[BH3-]O[S+](C)C=C=C → BO[S+](C)/C=C\[CH2-] ([1,5] hydrogen shift)

16
reactant, positions in Å
C -0.212 -0.331 -0.858
C -1.478 -0.653 -0.881
C -2.746 -0.947 -0.858
S 0.313 0.893 0.301
C 1.170 1.973 -0.828
O 1.500 0.290 1.049
H 0.558 -0.812 -1.450
H -3.113 -1.713 -0.189
H -3.446 -0.438 -1.505
H 0.439 2.411 -1.503
H 1.644 2.743 -0.226
H 1.918 1.399 -1.368
B 0.991 -0.883 2.067
H -0.158 -0.578 2.336
H 1.050 -1.903 1.423
H 1.747 -0.819 2.995

16
transition state, 0.50 eV above the reactant
C -0.292 0.011 -1.092
C -1.061 -0.907 -0.459
C -2.151 -1.622 -0.292
S 0.169 1.221 0.038
C 1.385 2.125 -0.884
O 1.121 0.443 1.028
H 0.472 -0.295 -1.797
H -2.246 -2.339 0.506
H -2.972 -1.483 -0.983
H 0.873 2.673 -1.670
H 1.869 2.808 -0.193
H 2.105 1.420 -1.292
B 0.386 -0.623 1.821
H -0.478 -0.137 2.511
H -0.218 -1.341 0.935
H 1.212 -1.325 2.330

16
product, -1.51 eV relative to the reactant
C -0.280 -0.482 -0.757
C -1.454 -1.286 -0.431
C -2.586 -0.870 0.150
S -0.045 1.005 -0.151
C 1.304 1.634 -1.135
O 1.095 1.129 1.392
H 0.550 -0.960 -1.260
H -3.390 -1.564 0.336
H -2.734 0.158 0.454
H 0.922 1.894 -2.117
H 1.700 2.502 -0.620
H 2.067 0.863 -1.203
B 1.375 -0.019 2.005
H 0.951 -1.064 1.583
H -1.370 -2.327 -0.713
H 2.070 0.018 2.977

Bond lengths, start to saddle to product (Å; atoms in order): B13-H15 1.21, 1.29, 4.50; C2-H15 3.64, 1.69, 1.08